Calculated barriers (gas phase, electronic energies; relative to separate molecules; from a machine-learned potential, ±0.8 kcal/mol)

From CCC(N)=O.c1ccncc1

| product | barrier (kcal/mol) | kind |
|---|---|---|
| CCC(=N)OC1C=CC=CN1 | 27.3 | addition |
| C/C=C(/N)O.c1ccncc1 | 43.8 | hydrogen shift, carried by another molecule |
| CCC(=O)NC1C=CC=CN1 | 49.9 | addition |
| CCC1(N)OC2C=CN1C=C2 | 64.3 | [4+2] cycloaddition |
| C/C=C(/N)OC1C=NC=CC1 | 67.0 | addition |
| CCC(=N)OC1C=NC=CC1 | 70.3 | addition |